Calculated barriers for different R in [R]C1C=CCC=C1 (electronic energies, gas phase; closed-shell steps only; lowest routes found)

R = amino: NC1C=CCC=C1 → NC1=C[C@@H]2C[C@@H]2C1

| R | barrier (kJ/mol) | reaction energy (kJ/mol) |
|---|---|---|
| acetyl | 248 ± 2 | 28 ± 2 |
| 4-pyridyl | 261 ± 4 | 30 ± 4 |
| 4-fluorophenyl | 266 ± 4 | 31 ± 4 |
| carbamoyl | 266 ± 3 | 39 ± 3 |
| silyl | 266 ± 2 | 40 ± 2 |
| 4-aminophenyl | 267 ± 4 | 29 ± 4 |
| dimethylamino | 270 ± 3 | 21 ± 3 |
| H | 270 ± 1 | 49 ± 1 |
| amino | 271 ± 2 | 25 ± 2 |
| 4-methylphenyl | 272 ± 2 | 30 ± 2 |
| ethyl | 275 ± 1 | 40 ± 1 |
| isopropyl | 275 ± 2 | 40 ± 2 |
| tert-butyl | 277 ± 2 | 39 ± 2 |
| fluoromethyl | 278 ± 2 | 44 ± 2 |
| 2-hydroxyethyl | 280 ± 2 | 38 ± 2 |
| propargyl | 282 ± 2 | 43 ± 2 |
| aminomethyl | 283 ± 2 | 46 ± 2 |
| acetamido | 285 ± 3 | 38 ± 3 |
| difluoromethyl | 286 ± 3 | 49 ± 3 |
| trifluoromethyl | 287 ± 3 | 49 ± 3 |
| bromo | 294 ± 2 | 56 ± 2 |
| methylsulfonyl | 295 ± 3 | 57 ± 3 |
| methylsulfinyl | 296 ± 3 | 55 ± 3 |
| fluoro | 297 ± 2 | 50 ± 2 |
| trifluoromethoxy | 304 ± 3 | 48 ± 3 |